Computed reactions and their energies (gas phase, no zero-point energy; reactants and products apart; machine-learned potential, ±0.6 kcal/mol)

**C=COC.[SiH3]CN=C=S**

| product | reaction energy (kcal/mol) | kind |
|---|---|---|
| COCCC(=S)/N=C\[SiH3] | -6 | addition |
| COC(C)C(=S)/N=C\[SiH3] | -6 | addition |
| COCC[SiH2]CN=C=S | -30 | addition |


**CC(O)=C=CF.OC(O)S**

| product | reaction energy (kcal/mol) | kind |
|---|---|---|
| CC(=O)/C=C\F.O.OC=S | -19 | loss of water |
| C/C(O)=C(\CF)OC(O)S | -33 | addition |


**CC(O)(Cl)C(N)(N)S**

| product | reaction energy (kcal/mol) | kind |
|---|---|---|
| C[C@](O)(Cl)[C@](N)([NH3+])[S-] | 16 | [1,3] hydrogen shift |
| C[C@](O)(Cl)[C@@](N)([NH3+])[S-] | 12 | [1,3] hydrogen shift |
| CC(=O)C(N)(N)S.Cl | 12 | loss of hydrogen chloride |
| C=C(O)C(N)(N)S.Cl | 22 | loss of hydrogen chloride |
| CC(O)(Cl)C(=N)S.N | 17 | loss of ammonia |
| C=C(Cl)C(N)(N)S.O | 24 | loss of water |